Computed reactions and barriers (gas phase, no zero-point energy; products apart; closed-shell steps only)

reactant: CCC[O:1][CH2:2][CH3:3]
product: CCC[OH:1].[CH2:2]=[CH2:3]
bonds: broken O1-C2, C3-H4; formed O1-H4
barrier: 298 ± 1 kJ/mol
reaction energy: 81 ± 1 kJ/mol

reactant: CC[O:3][CH2:2][CH2:1]C
product: CC[OH:3].C[CH:1]=[CH2:2]
bonds: broken C1-H4, C2-O3; formed O3-H4
barrier: 305 ± 1 kJ/mol
reaction energy: 69 ± 1 kJ/mol

reactant: CC[CH2:1]O[CH2:2][CH3:3]
product: CC/[CH:1]=[O+]/[CH2-:2].[CH4:3]
bonds: broken C1-H4, C2-C3; formed C3-H4
barrier: 402 ± 1 kJ/mol
reaction energy: 298 ± 1 kJ/mol

reactant: C[CH2:3][O:2]CC[CH3:1]
product: C[CH2:3][CH2:1]CC[OH:2]
bonds: broken C1-H4, O2-C3; formed C1-C3, O2-H4
barrier: 465 ± 8 kJ/mol
reaction energy: -26 ± 1 kJ/mol

reactant: SC=C=[C:4]=C[CH2:3][S:2][CH3:1]
product: SC=C=[CH:4]C=[CH2:3].[CH2:1]=[S:2]
bonds: broken C1-H5, S2-C3; formed C4-H5
barrier: 186 ± 2 kJ/mol
reaction energy: 82 ± 2 kJ/mol

reactant: CSCC=C=[C:1]=C[SH:2]
product: CSCC=C=[CH:1]C=[S:2]
bonds: broken S2-H3; formed C1-H3
barrier: 206 ± 2 kJ/mol
reaction energy: -41 ± 2 kJ/mol

reactant: CSCC=[C:1]=[C:2]=C[SH:3]
product: CSC/C=[CH:1]\[C:2]1=C[S:3]1
bonds: broken S3-H4; formed C1-H4, C2-S3
barrier: 229 ± 9 kJ/mol
reaction energy: 32 ± 2 kJ/mol

reactant: CS[CH2:1]C=C=C=[CH:2]S
product: CS/[CH:1]=C/C#C[CH2:2]S
bonds: broken C1-H3; formed C2-H3
barrier: 275 ± 2 kJ/mol
reaction energy: -29 ± 2 kJ/mol